Isomers by computed energy, kcal/mol (gas phase, electronic energies; best shapes found; from a machine-learned potential, ±0.5 kcal/mol)

C1CO[SiH2]C1 < C/C=C/O[SiH3] < C=CCO[SiH3] < [SiH3]CC1CO1
0, 20, 25, 56

---

CN(C=O)CCC=N < CN1CCC1NC=O < C=NCCCOC=N < CN1CCC1OC=N
0, 7, 19, 23